Loss of hydrogen fluoride, calculated (gas phase, electronic energies; products apart; closed-shell steps only; from a machine-learned potential, ±0.6 kcal/mol)

(reaction energy; kcal/mol)
C=C(F)[SiH2]C(C)CC>>C=C=[SiH]C(C)CC.F  39
C#CC(F)(C#N)CCC=O>>C#C/C(C#N)=C\CC=O.F  4
CC(C)(F)[SiH](N)CO>>CC(C)=[Si](N)CO.F  35
CC[C@H](F)[C@@H](F)[C@@H](C)Br>>CCC(F)/C=C(\C)Br.F  14
N/C=C(/F)PF>>F.NC#CPF  19
C[C@H]1C(C)(C)C[C@@H](C)[C@@]1(C)F>>C=C1[C@H](C)CC(C)(C)[C@@H]1C.F  18
C=C(C)CC(F)(F)CO>>C=C(C)C/C(F)=C\O.F  24
C[SiH2]C1=[O+][BH2-]C(C)(F)O1>>C[SiH2]c1oc(C)[bH-][o+]1.F  9
COC(F)CNS>>CO/C=C/NS.F  22
CC[C@H](F)[C@H](Cl)C#N>>C/C=C\C(Cl)C#N.F  14